[R]C1CO1 with methoxide: calculated barriers against R (electronic energies, gas phase; relative to the pair in contact; lowest routes found; machine-learned potential, ±0.015 eV)

R = amino: C[O-].NC1CO1 → COC(N)C[O-]

R,barrier / eV,reaction energy / eV
isopropenyl,0.42,-0.96
benzyl,0.48,-0.93
ethyl,0.53,-0.88
methoxy,0.61,-0.93
amino,0.98,-0.76